Computed reactions, easiest found (gas phase, no zero-point energy; relative to separate molecules; products apart, ions in contact)

Start: CCCNS.CP(C)CC=N

| product | barrier (kcal/mol) | reaction energy (kcal/mol) | kind |
|---|---|---|---|
| CCCNSNCCP(C)C | 42 ± 1 | -15 ± 1 | addition |


Start: C[C@@]1(O)C[C@@H](S)N(O)C1

| product | barrier (kcal/mol) | reaction energy (kcal/mol) | kind |
|---|---|---|---|
| CC1(O)CC([S-])[NH+](O)C1 | 30 ± 1 | 15 ± 1 | [1,3] hydrogen shift |
| CC1(O)CN=C(S)C1.O | 60 ± 1 | -30 ± 1 | loss of water |
| CC1=CC(S)N(O)C1.O | 66 ± 1 | 16 ± 1 | loss of water |
| CC(=O)CC(S)N(C)O | 86 ± 1 | 5 ± 1 |  |
| CC(=O)CN(O)C(C)S | 86 ± 1 | 2 ± 1 |  |


Start: C=C(C)N(C)C(S)(CC)CO

| product | barrier (kcal/mol) | reaction energy (kcal/mol) | kind |
|---|---|---|---|
| CCC([S-])(CO)[N+](C)=C(C)C | 21 ± 1 | 10 ± 1 | [1,5] hydrogen shift |
| C=C(C)NC.CCC(=S)CO | 32 ± 1 | 6 ± 1 |  |
| CC[C@@]1(S)COC[C@H](C)N1C | 75 ± 1 | -11 ± 1 |  |
| C=C(C)N(C)C(=S)CC.CO | 80 ± 1 | 4 ± 1 | loss of methanol |
| C=C(C)N(C)C(S)CC.C=O | 94 ± 1 | 14 ± 1 | loss of formaldehyde |


Start: C#CN(OOC)C(C)Br

| product | barrier (kcal/mol) | reaction energy (kcal/mol) | kind |
|---|---|---|---|
| C#C[N+](=O)C(C)Br.C[O-] | 14 ± 2 | -2 ± 1 | dissociation |
| C=C=NOOC.C=CBr | 54 ± 1 | 12 ± 1 |  |
| COON1[C]CCC1Br | 57 ± 1 | -6 ± 1 |  |


Start: C/C=C(CC)/C(=C\O)CC

| product | barrier (kcal/mol) | reaction energy (kcal/mol) | kind |
|---|---|---|---|
| CCC(C=O)=C(CC)CC | 25 ± 1 | -9 ± 1 | [1,5] hydrogen shift |
| CC[C@@H]1[C@@H](C)[C@]1(C=O)CC | 67 ± 2 | -3 ± 1 |  |
| C/C=C(\CC)C(C=O)CC | 70 ± 1 | -5 ± 1 |  |
| C=C.CC=C=C(CC)CO | 76 ± 1 | 42 ± 1 | loss of ethylene |


Start: C=C(S)[C@@H]1[SiH2]OC[C@@H]1C

| product | barrier (kcal/mol) | reaction energy (kcal/mol) | kind |
|---|---|---|---|
| C=CCO[SiH2]/C=C(/C)S | 51 ± 1 | 12 ± 1 |  |
| CC(=S)[C@@H]1[SiH2]OC[C@@H]1C | 53 ± 1 | -6 ± 1 | [1,3] hydrogen shift |
| C/C(S)=C\C(C)C[O+]=[SiH-] | 54 ± 1 | 30 ± 1 |  |
| C/C=C/O[SiH2]/C=C(\C)S | 55 ± 1 | 8 ± 1 |  |
| C=C1CC(C)CO[SiH2]S1 | 68 ± 1 | -21 ± 1 |  |
| C=C(C)C([SiH2]O)C(=C)S | 78 ± 1 | 1 ± 1 |  |
| C=C=C1[SiH2]OCC1C.S | 79 ± 1 | 28 ± 1 | loss of hydrogen sulfide |